Easiest reactions found, calculated (gas phase, no zero-point energy; relative to separate molecules; products apart, ions in contact; closed-shell steps only; machine-learned potential)

**CC[C@@]1(C)[SiH2][C@@H]1C**

| product | reaction energy (kcal/mol) | barrier (kcal/mol) |
|---|---|---|
| C=CC(C)([SiH3])CC | -8.2 ± 0.5 | 45.8 ± 0.5 |

**[BH3-][S+]1CC1c1ccncc1**

| product | reaction energy (kcal/mol) | barrier (kcal/mol) |
|---|---|---|
| BSCCc1ccncc1 | -32.5 ± 0.7 | 42.7 ± 2.1 |
| [BH2-]1C2C=NCC=C2C2C[S+]12 | 3.9 ± 0.7 | 70.5 ± 0.8 |

**C=C[Si](C)(Br)ONC**

| product | reaction energy (kcal/mol) | barrier (kcal/mol) |
|---|---|---|
| C=CO[Si](C)(Br)NC | -51.3 ± 0.6 | 52.7 ± 2.1 |
| C=C[Si](Br)(NC)OC | -44.0 ± 0.6 | 55.7 ± 2.1 |
| C=C[Si](C)(O)Br.C=N | -22.1 ± 0.6 | 57.1 ± 0.6 |
| C=C[SiH](C)[N+](C)=O.[Br-] | 70.5 ± 0.6 | 76.5 ± 0.6 |
| C=C[SiH](C)Br.CN=O | 57.9 ± 0.6 | 78.6 ± 0.6 |

**B[C@@H](C)/N=N/[C@H](C)CC**

| product | reaction energy (kcal/mol) | barrier (kcal/mol) |
|---|---|---|
| B/C(C)=N\NC(C)CC | -4.9 ± 0.6 | 32.8 ± 0.6 |
| BC(C)N/N=C(/C)CC | -1.0 ± 0.6 | 69.5 ± 0.7 |

**C=NN(C)SN.CC1(N=S)NO1**

| product | reaction energy (kcal/mol) | barrier (kcal/mol) |
|---|---|---|
| C=NN(C)SNS/N=C(/C)NO | -45.0 ± 0.8 | 3.1 ± 0.8 |
| C=NN(C)SNSNC1(C)NO1 | -37.2 ± 0.8 | 18.8 ± 0.9 |

**CNC(S)C=O.NC1=COCO1**

| product | reaction energy (kcal/mol) | barrier (kcal/mol) |
|---|---|---|
| CN[C@@H](S)[C@@H](O)NC1=COCO1 | -14.7 ± 0.8 | 31.1 ± 0.8 |
| CN/C(S)=C/O[C@@H]1OCO[C@H]1N | -17.6 ± 0.8 | 34.0 ± 0.8 |